Isomers by computed energy, kcal/mol (gas phase, electronic energies; best shapes found)

isomer,energy
C=C(C(=O)OC)C(C)Br,0.0
COC(=O)[C@]1(C)C[C@H]1Br,6.7 ± 0.6
COC1=C(C(C)Br)CO1,40.0 ± 0.6
COC1(O)C/C1=C(\C)Br,47.7 ± 0.6

isomer,energy
C=C(OC(=S)CF)C(C)=O,0.0
C=C1OC(S)(CF)OC1=C,4.7 ± 0.7
C=C1O/C(=C\F)SC1(C)O,5.2 ± 0.7
C=C(O)C(=C)OC(=S)CF,11.2 ± 0.7
CC1=C(OC(=S)CF)CO1,29.2 ± 0.7
CC1=C2CSC(CF)(O1)O2,34.6 ± 0.7
CC(=O)/C(C)=[O+]/C([S-])=C/F,40.3 ± 2.1

isomer,energy
C=C1NC(=S)CCC1C,0.0
CC1=NC(=S)CCC1C,8.9 ± 0.6
CC1=C(C)N=C(S)CC1,9.2 ± 0.6
C=C[C@H](C)[C@H](C)N=C=S,16.6 ± 0.6
C[C@H]1C[C@H]2SC2=N[C@H]1C,36.4 ± 0.6

isomer,energy
CO/C=N/C(C)=C(/C)O,0.0
C=C(NCOC)C(C)=O,5.6 ± 0.6
COC/N=C(/C)C(C)=O,8.6 ± 0.6
CO/C=N/[C@]1(C)O[C@H]1C,15.0 ± 0.6
CO/C=[NH+]/C(C)=C(/C)[O-],20.4 ± 0.6
COC/N=C1/CC1(C)O,41.6 ± 0.6

isomer,energy
CC(CO)OC(=O)Cc1ccccc1,0.0
CC(CO)O/C(O)=C/c1ccccc1,21.1 ± 0.6
C[C@H](CO)OC1=C[C@@H]2C=CC=C[C@H]2O1,59.0 ± 0.6

isomer,energy
CSCC(=O)OC(C)C,0.0
CS/C=C(\O)OC(C)C,21.4 ± 0.6
CS/C=C(/O)OC(C)C,26.6 ± 0.6